Calculated reactions, lowest barriers found (electronic energies, gas phase; reactants and products apart; ±0.8 kcal/mol)

Start: C=CC(=C)C.O=CC1=CC(=O)NC1=O
  CC1=CC[C@H]2C(=O)NC(=O)[C@@]2(C=O)C1   ΔE = -48 kcal/mol, Ea = 8 kcal/mol
  CC1=CC[C@]2(C=O)C(=O)NC(=O)[C@@H]2C1   ΔE = -48 kcal/mol, Ea = 14 kcal/mol
  CC1=CCOC2(C1)NC(=O)C=C2C=O   ΔE = -15 kcal/mol, Ea = 31 kcal/mol

* * *

Start: N=C=NCOC(F)(F)F.[SiH4]
  FC(F)(F)OC/N=C/N[SiH3]   ΔE = -45 kcal/mol, Ea = 34 kcal/mol
  N=CN([SiH3])COC(F)(F)F   ΔE = -43 kcal/mol, Ea = 35 kcal/mol
  FC(F)(F)OCN=C=N[SiH3].[H][H]   ΔE = -13 kcal/mol, Ea = 49 kcal/mol
  N/C([SiH3])=N/COC(F)(F)F   ΔE = -28 kcal/mol, Ea = 64 kcal/mol

* * *

Start: C=CO.CCCN=C=N
  CCC/N=C(/N)CC=O   ΔE = -29 kcal/mol, Ea = 19 kcal/mol
  CCCN(C#N)C(C)O   ΔE = -27 kcal/mol, Ea = 28 kcal/mol
  CC=O.CCCNC#N   ΔE = -13 kcal/mol, Ea = 32 kcal/mol
  CC/C=N/C(=N)CCO   ΔE = -24 kcal/mol, Ea = 38 kcal/mol
  CC/C=N/C(=N)C(C)O   ΔE = -24 kcal/mol, Ea = 42 kcal/mol

* * *

Start: C=C/C=C/OC.CP(C)CN=C=N
  C=CCC(N=C=NCP(C)C)OC   ΔE = -15 kcal/mol, Ea = 43 kcal/mol

* * *

Start: CC(BO)(C#CCF)/C=N/O
  C[C@]1(BO)/C(=C\CF)[C@H]1N=O   ΔE = 13 kcal/mol, Ea = 55 kcal/mol
  CC(BO)(C#N)C#CCF.O   ΔE = -29 kcal/mol, Ea = 63 kcal/mol
  C[C@]1(BO)C(=C=CF)[C@H]1NO   ΔE = 26 kcal/mol, Ea = 64 kcal/mol
  C[C@]1(C#CCF)B(O)[C@H]1NO   ΔE = 31 kcal/mol, Ea = 73 kcal/mol

* * *

Start: C#N.O=C1C=C(B(O)O)C(=O)N1
  N=COC1=NC(=O)C(B(O)O)=C1   ΔE = 16 kcal/mol, Ea = 33 kcal/mol
  N=COB(O)C1=CC(=O)NC1=O   ΔE = -5 kcal/mol, Ea = 57 kcal/mol
  O=C1NC2=C(B(O)O)C1N=CO2   ΔE = 71 kcal/mol, Ea = 77 kcal/mol
  O=C1NC2=CC1(B(O)O)N=CO2   ΔE = 70 kcal/mol, Ea = 77 kcal/mol